Calculated barriers (electronic energies, gas phase; closed-shell steps only)

COC(=O)c1cc(C([NH2:1])=[O:2])no1 → COC(=O)c1cc(C(=[NH:1])[OH:2])no1 ([1,3] hydrogen shift): broken N1–H3; formed O2–H3; Ea = 218 ± 4 kJ/mol

COC(=O)c1c[c:1]([C:2](=O)[NH2:3])no1 → COC(=O)c1c[cH:1]no1.O=[C:2]=[NH:3] (loss of isocyanic acid): broken C1–C2, N3–H4; formed C1–H4; Ea = 359 ± 4 kJ/mol

C[O:3][C:2](=O)[c:1]1cc(C(N)=O)no1 → C[O:3][c:1]1cc(C(N)=O)no1.[O+]#[C-:2] (loss of carbon monoxide): broken C1–C2, C2–O3; formed C1–O3; Ea = 391 ± 4 kJ/mol


N#C[CH2:2]c1cc(C=O)o[n:1]1 → N#C/[CH:2]=C1\C=C(C=O)O[NH:1]1 ([1,3] hydrogen shift): broken C2–H3; formed N1–H3; Ea = 307 ± 3 kJ/mol

O=Cc1cc([CH2:1][C:2]#[N:3])no1 → O=Cc1cc([CH:1]2[CH:2]=[N:3]2)no1 (rearrangement): broken C1–H4; formed C1–N3, C2–H4; Ea = 341 ± 9 kJ/mol

N#CCc1c[c:1]([CH:2]=O)on1 → N#CCc1c[cH:1]on1.[O+]#[C-:2] (loss of carbon monoxide): broken C1–C2, C2–H3; formed C1–H3; Ea = 357 ± 3 kJ/mol

O=[CH:2]c1onc(CC#[N:3])[cH:1]1 → O=[C:2]=C1ON=C2C[C][NH:3][CH:1]21 (rearrangement): broken C2–H4; formed C1–N3, N3–H4; Ea = 559 ± 9 kJ/mol


Nc1cc([CH:1]2[CH2:2][CH2:3][CH2:4]2)no1 → Nc1cc([CH:1]=[CH2:4])no1.[CH2:2]=[CH2:3] (retro-[2+2] cycloaddition): broken C1–C2, C3–C4; Ea = 293 ± 9 kJ/mol

C1CC(c2noc([NH2:2])[cH:1]2)C1 → C1CC(C2=NOC(=[NH:2])[CH2:1]2)C1 ([1,3] hydrogen shift): broken N2–H3; formed C1–H3; Ea = 331 ± 3 kJ/mol

Nc1cc(C2[CH2:1][CH2:2][CH2:3]2)no1 → Nc1cc(C([CH:1]=[CH2:2])[CH3:3])no1 (rearrangement): broken C1–H4, C2–C3; formed C3–H4; Ea = 331 ± 9 kJ/mol

c1c([NH2:2])o[n:1]c1C1CCC1 → c1c(C2CCC2)[nH:1]oc1=[NH:2] ([1,5] hydrogen shift): broken N2–H3; formed N1–H3; Ea = 459 ± 3 kJ/mol


C#Cc1noc([CH2:2][CH2:3][OH:4])[cH:1]1 → C#CC1=NOC(=[CH2:2])[CH2:1]1.[CH2:3]=[O:4] (loss of formaldehyde): broken C2–C3, O4–H5; formed C1–H5; Ea = 225 ± 3 kJ/mol

C#Cc1cc([CH2:1][CH2:2][OH:3])on1 → C#Cc1cc([CH:1]=[CH2:2])on1.[OH2:3] (loss of water): broken C1–H4, C2–O3; formed O3–H4; Ea = 280 ± 3 kJ/mol

C#Cc1no[c:2](CC[OH:3])[cH:1]1 → C#CC1=NO[C:2]2(CC[O:3]2)[CH2:1]1 (rearrangement): broken O3–H4; formed C1–H4, C2–O3; Ea = 303 ± 3 kJ/mol

C#Cc1c[c:1]([CH2:2][CH2:3]O)on1 → C#Cc1c[cH:1]on1.O[CH:3]=[CH2:2] (fragmentation): broken C1–C2, C3–H4; formed C1–H4; Ea = 369 ± 9 kJ/mol

C#Cc1cc([CH2:1][CH2:2][OH:3])on1 → C#Cc1cc([CH3:1])on1.[CH2:2]=[O:3] (loss of formaldehyde): broken C1–C2, O3–H4; formed C1–H4; Ea = 392 ± 3 kJ/mol